Calculated relative energies of isomers, kJ/mol (electronic energies, gas phase; best shapes found; ±2 kJ/mol)

| isomer | energy |
|---|---|
| C[SiH]1CCC(=S)N1 | 0 |
| C=CC(=S)N[SiH2]C | 103 |
| C=C/C(S)=N\[SiH2]C | 166 |
| C[SiH2]/N=C1\SC1C | 170 |
| C=C=C(S)N[SiH2]C | 243 |

| isomer | energy |
|---|---|
| C=CC(C)(C)C(C)=N | 0 |
| CC1CC(=N)C1(C)C | 3 |
| C=CC(C)(C)C(=C)N | 14 |
| [CH-]=C([NH3+])C(C)(C)C=C | 312 |

| isomer | energy |
|---|---|
| C1C[C@H]2CC[C@@H]1N2 | 0 |
| C1C[C@@H]2C[C@H]1CN2 | 10 |
| CC1CCC=NC1 | 11 |
| CCC1CC=NC1 | 17 |
| NCC1CC=CC1 | 36 |
| C=NC1CCCC1 | 44 |
| [CH-]1[C@@H]2CC[C@H]1[NH2+]C2 | 297 |

| isomer | energy |
|---|---|
| CCC(C)(C)OC(C)=S | 0 |
| CCC(C)(O)CC(C)=S | 12 |
| C=C(S)OC(C)(C)CC | 73 |
| C=CC(C)(C)OC(C)S | 74 |